Calculated reaction energies (gas phase, electronic energies; reactants and products apart; closed-shell steps only; from a machine-learned potential, ±3 kJ/mol)

Start: CCCC#CSC(=O)Br

| product | reaction energy (kJ/mol) | kind |
|---|---|---|
| C=C.C=C=CSC(=O)Br | 111 | loss of ethylene |
| CCCC#CSBr.[C-]#[O+] | 46 | loss of carbon monoxide |
| CCCC#COC(=S)Br | 134 | [1,3] shift of a group |


Start: CC(=O)/C(CN(C)F)=N\O

| product | reaction energy (kJ/mol) | kind |
|---|---|---|
| C=NC/C(=N/O)C(C)=O.F | -130 | loss of hydrogen fluoride |


Start: C=C(C)SNO.N/N=C1\CO1

| product | reaction energy (kJ/mol) | kind |
|---|---|---|
| C[C@@H](C[C@]1(N=N)CO1)SNO | -126 | addition |
| CC(C)(SNO)C1(N=N)CO1 | -120 | addition |
| CC(C)(N/N=C1\CO1)SNO | -106 | addition |
| CC(C)(SNO)N1[NH2+]C=C1[O-] | -96 |  |


Start: O=C1OCC1=S.OCCNCCl

| product | reaction energy (kJ/mol) | kind |
|---|---|---|
| O=C(OCCNCCl)C(=S)CO | -100 |  |
| O=C1OCC1SN(CCl)CCO | -61 | addition |
| OC1(OCCNCCl)OCC1=S | -9 | addition |


Start: C=C(C)C(COC)=C(C)C

| product | reaction energy (kJ/mol) | kind |
|---|---|---|
| COCC1=C(C)CC1(C)C | 12 | ring closure (ring of 4) |


Start: O=C=C=C=C[C@@H]1O[C@@H]1F

| product | reaction energy (kJ/mol) | kind |
|---|---|---|
| O=C1C#CC=CC(F)O1 | -58 | [1,5] shift of a group |
| O=C=C=C=CCC(=O)F | -147 |  |
| O=C=C=C1C=COC1F | -141 | [1,3] shift of a group |
| C#CC(=C=O)C(F)C=O | -70 |  |